Calculated reaction path (gas phase, no zero-point energy; ±0.6 kcal/mol)

C=C(NC)C(=O)SC#N → CNC(=C=O)CN=C=S ([3,3] sigmatropic shift)

Reactant (Å):
C 0.97 -0.96 -1.49
C 0.45 -0.22 -0.50
N -0.24 -0.68 0.61
C 0.20 -0.21 1.91
C 0.49 1.26 -0.67
O 1.47 1.92 -0.88
S -1.08 2.19 -0.53
C -2.25 0.98 -0.73
N -3.12 0.23 -0.92
H 1.38 -0.49 -2.37
H 0.95 -2.04 -1.45
H -0.39 -1.68 0.57
H 0.17 0.88 1.94
H -0.49 -0.58 2.67
H 1.22 -0.54 2.16

Transition state (Å), 32.4 kcal/mol above it:
C 0.06 -0.70 -1.34
C 0.29 0.11 -0.23
N -0.18 -0.18 1.07
C 0.84 -0.51 2.06
C 0.62 1.44 -0.44
O 1.23 2.41 -0.46
S -1.93 2.15 -1.28
C -2.04 0.61 -1.70
N -1.86 -0.55 -1.90
H 0.43 -0.39 -2.31
H -0.04 -1.76 -1.18
H -0.95 -0.82 1.04
H 1.49 0.35 2.21
H 0.34 -0.72 3.00
H 1.45 -1.37 1.77

Product (Å), at +7.4 kcal/mol:
C 0.46 -0.36 -1.29
C 0.75 0.55 -0.13
N 0.00 0.53 1.08
C -0.04 -0.77 1.74
C 1.71 1.45 -0.22
O 2.55 2.24 -0.31
S -3.45 0.50 -0.97
C -1.98 0.12 -1.39
N -0.89 -0.18 -1.78
H 1.15 -0.18 -2.11
H 0.56 -1.41 -1.01
H -0.93 0.89 0.93
H 0.97 -1.06 2.02
H -0.64 -0.68 2.65
H -0.47 -1.57 1.12

Bond lengths, start to saddle to product (Å; atoms in order): C5–S7 1.83, 2.78, 5.30; C1–N9 4.30, 2.01, 1.45